Calculated reactions, lowest barriers found (gas phase, no zero-point energy; relative to the pair in contact; products in contact)

Reactant: CC#[O+].O=C1C=C(CCl)C(=O)O1
Product: CC(=O)OC(=O)/C(=C\C#[O+])CCl
Reaction energy: 58 ± 4 kJ/mol
Barrier: 68 ± 4 kJ/mol

Reactant: C=CC1=CC(=O)OC1=O.CC#[O+]
Product: C=C/C(=C/C#[O+])C(=O)OC(C)=O
Reaction energy: 51 ± 2 kJ/mol
Barrier: 63 ± 2 kJ/mol

Reactant: C=CC1=CC(=O)OC1=O.CC#[O+]
Product: CC(=O)/[O+]=C1\OCC=C1C=C=O
Reaction energy: 2 ± 2 kJ/mol
Barrier: 163 ± 2 kJ/mol

Reactant: CC#[O+].O=C1C=CC(=O)O1
Product: CC(=O)OC(=O)/C=C\C#[O+]
Reaction energy: 68 ± 2 kJ/mol
Barrier: 73 ± 2 kJ/mol

Reactant: CC#[O+].O=C1C=CC(=O)O1
Product: COC1=[O+]C(=O)C=C1.[C-]#[O+]
Reaction energy: 38 ± 2 kJ/mol
Barrier: 262 ± 2 kJ/mol